Calculated reaction energies (gas phase, no zero-point energy; relative to separate molecules; from a machine-learned potential, ±4 kJ/mol)

Start: N=CC(O)(F)P.O/C=C(/Cl)CO
- N[C@@H]([C@](O)(F)P)[C@](Cl)(C=O)CO: ΔE -98 kJ/mol  (addition)
- O=C[C@@](Cl)(CO)NC[C@@](O)(F)P: ΔE -110 kJ/mol  (addition)